Calculated reactions, lowest barriers found (electronic energies, gas phase; products apart)

Start: CN[C@@H]1CO[C@](S)(C(=O)O)C1
- CNC(CO)CC(=S)C(=O)O: barrier 36.4 ± 0.8 kcal/mol   ΔE = 9.3 ± 0.8 kcal/mol
- CN1[C@@H]2CO[C@@](S)(C2)C1(O)O: barrier 42.8 ± 0.8 kcal/mol   ΔE = 8.0 ± 0.8 kcal/mol
- CN1C(=O)[C@]2(S)C[C@H]1CO2.O: barrier 44.2 ± 0.8 kcal/mol   ΔE = 4.2 ± 0.8 kcal/mol  (loss of water)
- CN[C@@H]1CO[C@]2(C1)SC2=O.O: barrier 50.1 ± 0.8 kcal/mol   ΔE = 30.5 ± 0.8 kcal/mol  (loss of water)
- C[NH2+][C@@H]1[CH-]O[C@](S)(C(=O)O)C1: barrier 71.1 ± 0.8 kcal/mol   ΔE = 67.2 ± 0.8 kcal/mol  ([1,3] hydrogen shift)
- CNC(C)COC(=S)C(=O)O: barrier 78.2 ± 0.8 kcal/mol   ΔE = 6.2 ± 0.8 kcal/mol
- CN[C@@H]1CO[C@@H](S)C1.O=C=O: barrier 81.1 ± 0.8 kcal/mol   ΔE = -6.3 ± 0.8 kcal/mol  (loss of carbon dioxide)
- CNC(/C=C(/S)C(=O)O)CO: barrier 85.1 ± 0.8 kcal/mol   ΔE = 7.1 ± 0.8 kcal/mol


Start: N[C@@]1(O)O[C@@](F)(Br)C1=O
- [NH2+]=C(O)C([O-])(Br)C(=O)F: barrier 5.0 ± 0.6 kcal/mol   ΔE = -24.1 ± 0.6 kcal/mol
- N.O=C1OC(F)(Br)C1=O: barrier 38.8 ± 0.6 kcal/mol   ΔE = 8.6 ± 0.6 kcal/mol  (loss of ammonia)


Start: C/C=N/C1=C(C)CCNO1
- C=C(C)C(=O)/N=C/C.C=N: barrier 23.7 ± 0.7 kcal/mol   ΔE = -12.8 ± 0.7 kcal/mol  (retro-[4+2] cycloaddition)
- C=C1CCNO/C1=N/CC: barrier 40.5 ± 0.7 kcal/mol   ΔE = 7.0 ± 0.7 kcal/mol  ([1,5] hydrogen shift)
- C/C=N/C(=O)/C(C)=C\CN: barrier 73.4 ± 0.8 kcal/mol   ΔE = -34.1 ± 0.7 kcal/mol


Start: PC1(CBr)NSCCO1
- OCCSNC(=P)CBr: barrier 46.8 ± 0.6 kcal/mol   ΔE = 2.3 ± 0.6 kcal/mol
- OCCS/N=C(/P)CBr: barrier 59.4 ± 0.6 kcal/mol   ΔE = 3.9 ± 0.6 kcal/mol
- NC(P)(CBr)OCC=S: barrier 69.1 ± 0.6 kcal/mol   ΔE = 10.0 ± 0.6 kcal/mol
- C=CSNC(O)(P)CBr: barrier 81.3 ± 0.6 kcal/mol   ΔE = 9.9 ± 0.6 kcal/mol


Start: C=C(CP)OPC
- C=P.CC(=O)CP: barrier 47.6 ± 0.5 kcal/mol   ΔE = 22.2 ± 0.5 kcal/mol
- CPOC1(C)CP1: barrier 55.9 ± 2.1 kcal/mol   ΔE = 0.0 ± 0.5 kcal/mol
- C=CCP.CP=O: barrier 80.8 ± 0.6 kcal/mol   ΔE = 10.9 ± 0.5 kcal/mol


Start: CC(S)(C#CCl)CN
- CC(=C=C(S)Cl)CN: barrier 52.3 ± 0.6 kcal/mol   ΔE = -5.8 ± 0.6 kcal/mol  ([1,3] shift of a group)
- CC1(CN)S/C1=C/Cl: barrier 63.9 ± 0.7 kcal/mol   ΔE = -17.9 ± 0.6 kcal/mol
- CC(=S)C#CCl.CN: barrier 73.9 ± 0.6 kcal/mol   ΔE = 21.5 ± 0.6 kcal/mol  (loss of methylamine)